Computed activation energies (gas phase, no zero-point energy; from a machine-learned potential)

reaction, barrier (kJ/mol)
C=C1CC[C@H](Br)[C@@]1(C)O -> Br.C=C1CC=CC1(C)O | 230 ± 3
C=C1CC[C@H](Br)[C@@]1(C)O -> C[C@]12CC[C@H](Br)[C@@]1(C)O2 | 253 ± 3
C=C1CC[C@H](Br)[C@@]1(C)O -> C=C1CCC(Br)C1=C.O | 275 ± 3
C=C1CC[C@H](Br)[C@@]1(C)O -> C/C(O)=C(\C)C/C=C/Br | 338 ± 9
C=C1CC[C@H](Br)[C@@]1(C)O -> C=C(CCCBr)C(C)=O | 360 ± 3
C=C1CC[C@H](Br)[C@@]1(C)O -> C.C=C1CCC(Br)C1=O | 372 ± 3